Computed barriers and reaction energies (electronic energies, gas phase; relative to the pair in contact; products in contact; machine-learned potential)

reactant: C#CCN=[CH2:1].C[O-:2]
product: C#CCN=[CH-:1].C[OH:2]
bonds: broken C1-H3; formed H3-O2
barrier: 5.8 ± 0.5 kcal/mol
reaction energy: +5.1 ± 0.5 kcal/mol

reactant: C#[C:2][CH2:1]N=C.C[O-:3]
product: C#[C-:2].C=N[CH2:1][O:3]C
bonds: broken C1-C2; formed C1-O3
barrier: 40.1 ± 0.5 kcal/mol
reaction energy: +1.2 ± 0.5 kcal/mol

* * *

reactant: C=NCc1cc[c:1]([N+:2](=O)[O-])cc1.[Br-:3]
product: C=NCc1cc[c:1]([Br:3])cc1.O=[N:2][O-]
bonds: broken C1-N2; formed C1-Br3
barrier: 42.0 ± 1.0 kcal/mol
reaction energy: +19.5 ± 1.0 kcal/mol